Easiest reactions found, calculated (gas phase, no zero-point energy; products apart; closed-shell steps only)

Start: CC/C(Cl)=C(\C)SC
* CC=C=C(C)SC.Cl, barrier 68.4 ± 0.6 kcal/mol; ΔE 25.8 ± 0.6 kcal/mol  (loss of hydrogen chloride)
* C.C=C(Cl)C(=C)SC, barrier 79.2 ± 2.1 kcal/mol; ΔE 19.6 ± 0.6 kcal/mol  (loss of methane)


Start: CSC(C[SiH3])CS
* CSC(C)CS[SiH3], barrier 62.2 ± 0.5 kcal/mol; ΔE -15.4 ± 0.5 kcal/mol
* CS.[SiH3]C/C=C/S, barrier 69.1 ± 0.5 kcal/mol; ΔE 22.2 ± 0.5 kcal/mol  (loss of methanethiol)
* CS.[SiH3]/C=C/CS, barrier 70.5 ± 0.5 kcal/mol; ΔE 22.4 ± 0.5 kcal/mol  (loss of methanethiol)
* C=C(C[SiH3])SC.S, barrier 73.5 ± 0.5 kcal/mol; ΔE 16.9 ± 0.5 kcal/mol  (loss of hydrogen sulfide)
* C=S.CSCC[SiH3], barrier 81.7 ± 0.5 kcal/mol; ΔE 28.1 ± 0.5 kcal/mol


Start: CCC(C)(C)C(=N)CSC
* CCC(C)(C)/C(N)=C\SC, barrier 61.4 ± 0.7 kcal/mol; ΔE 5.8 ± 0.7 kcal/mol  ([1,3] hydrogen shift)
* C.C=CC(C)(C)C(=N)CS, barrier 96.4 ± 2.1 kcal/mol; ΔE 20.8 ± 0.7 kcal/mol  (loss of methane)
* CCC(C)C.CSCC#N, barrier 99.6 ± 0.7 kcal/mol; ΔE 8.6 ± 0.7 kcal/mol
* CC.CSCC1=NC1(C)C, barrier 99.9 ± 2.1 kcal/mol; ΔE 40.3 ± 0.7 kcal/mol  (loss of ethane)